Calculated reactions, lowest barriers found (gas phase, no zero-point energy; products apart; closed-shell steps only; machine-learned potential)

reactant: C[C@H]1N[C@]12C=NC(Br)=C2Cl
product: C/C=[NH+]\[c-]1cnc(Br)c1Cl
barrier: 23 ± 1 kcal/mol
reaction energy: -7 ± 1 kcal/mol

reactant: C[C@H]1N[C@]12C=NC(Br)=C2Cl
product: C[C@H]1N[C@H]2N=C(Br)C(Cl)=C12
barrier: 25 ± 1 kcal/mol
reaction energy: 10 ± 1 kcal/mol

reactant: C[C@H]1N[C@]12C=NC(Br)=C2Cl
product: C=CNC1=C(Cl)C(Br)N=C1
barrier: 49 ± 1 kcal/mol
reaction energy: -13 ± 1 kcal/mol


reactant: CSSC#COC1=CN1
product: C#CNC(=C=O)SSC
barrier: 19 ± 1 kcal/mol
reaction energy: -75 ± 1 kcal/mol

reactant: CSSC#COC1=CN1
product: C=S.S=C=COC1=CN1
barrier: 33 ± 1 kcal/mol
reaction energy: 14 ± 1 kcal/mol


reactant: N=C(O)/C=N\SC(O)Cl
product: N=C(O)/C=[NH+]\[S-].O=CCl
barrier: 14 ± 1 kcal/mol
reaction energy: 21 ± 1 kcal/mol

reactant: N=C(O)/C=N\SC(O)Cl
product: Cl.N=C(O)/C=N\SC=O
barrier: 31 ± 1 kcal/mol
reaction energy: 5 ± 1 kcal/mol

reactant: N=C(O)/C=N\SC(O)Cl
product: NC(=O)/C=N\SC(O)Cl
barrier: 36 ± 1 kcal/mol
reaction energy: -10 ± 1 kcal/mol

reactant: N=C(O)/C=N\SC(O)Cl
product: C=NSC(O)Cl.N=C=O
barrier: 85 ± 1 kcal/mol
reaction energy: 5 ± 1 kcal/mol


reactant: C/C=C(\CCC)C(=S)N=C=S
product: C=C/C(CCC)=C(\S)N=C=S
barrier: 55 ± 1 kcal/mol
reaction energy: 6 ± 1 kcal/mol

reactant: C/C=C(\CCC)C(=S)N=C=S
product: CC[C@]1(C(=S)N=C=S)C[C@@H]1C
barrier: 69 ± 2 kcal/mol
reaction energy: 8 ± 1 kcal/mol

reactant: C/C=C(\CCC)C(=S)N=C=S
product: CC1CCC/C1=C(/S)N=C=S
barrier: 70 ± 1 kcal/mol
reaction energy: -8 ± 1 kcal/mol

reactant: C/C=C(\CCC)C(=S)N=C=S
product: C=CC(=C)C(=S)N=C=S.CC
barrier: 83 ± 2 kcal/mol
reaction energy: 28 ± 1 kcal/mol


reactant: C[C@]1(C#N)COC[C@H]1F
product: CC1(C#N)C=COC1.F
barrier: 66 ± 1 kcal/mol
reaction energy: 9 ± 1 kcal/mol

reactant: C[C@]1(C#N)COC[C@H]1F
product: C[C@]12N=C1COC[C@H]2F
barrier: 83 ± 2 kcal/mol
reaction energy: 46 ± 1 kcal/mol

reactant: C[C@]1(C#N)COC[C@H]1F
product: C=C(C#N)COCCF
barrier: 84 ± 2 kcal/mol
reaction energy: 19 ± 1 kcal/mol

reactant: C[C@]1(C#N)COC[C@H]1F
product: CC1=COCC1F.[C-]#[NH+]
barrier: 89 ± 2 kcal/mol
reaction energy: 37 ± 1 kcal/mol

reactant: C[C@]1(C#N)COC[C@H]1F
product: CC(=C=N)CO/C=C/F
barrier: 90 ± 1 kcal/mol
reaction energy: 45 ± 1 kcal/mol

reactant: C[C@]1(C#N)COC[C@H]1F
product: C[C@@H](F)[C@@](C)(C#N)C=O
barrier: 90 ± 2 kcal/mol
reaction energy: -3 ± 1 kcal/mol

reactant: C[C@]1(C#N)COC[C@H]1F
product: N=C1C[C@@]12COC[C@H]2F
barrier: 114 ± 1 kcal/mol
reaction energy: 39 ± 1 kcal/mol


reactant: C=CC(=O)COCBr
product: C=CC(=C)O.O=CBr
barrier: 55 ± 1 kcal/mol
reaction energy: 8 ± 1 kcal/mol

reactant: C=CC(=O)COCBr
product: C=C/C(O)=C\OCBr
barrier: 66 ± 1 kcal/mol
reaction energy: 10 ± 1 kcal/mol

reactant: C=CC(=O)COCBr
product: C[C@H]1C(=O)CO[C@@H]1Br
barrier: 70 ± 2 kcal/mol
reaction energy: -22 ± 1 kcal/mol

reactant: C=CC(=O)COCBr
product: C=C=C(O)COCBr
barrier: 76 ± 1 kcal/mol
reaction energy: 25 ± 1 kcal/mol


reactant: O/C(F)=N/C1=C(F)ONC1
product: F.O=C=NC1=C(F)ONC1
barrier: 37 ± 1 kcal/mol
reaction energy: 0 ± 1 kcal/mol


reactant: O=C([SiH3])C1C=NC1
product: C=N/C=C/C(=O)[SiH3]
barrier: 30 ± 1 kcal/mol
reaction energy: -9 ± 1 kcal/mol

reactant: O=C([SiH3])C1C=NC1
product: O[C@@]1([SiH3])[C@H]2C=N[C@H]21
barrier: 59 ± 1 kcal/mol
reaction energy: 24 ± 1 kcal/mol

reactant: O=C([SiH3])C1C=NC1
product: O/C([SiH3])=C1\C=NC1
barrier: 63 ± 1 kcal/mol
reaction energy: 2 ± 1 kcal/mol

reactant: O=C([SiH3])C1C=NC1
product: [SiH3][C@H]1O[C@@H]2N=C[C@H]12
barrier: 70 ± 1 kcal/mol
reaction energy: 18 ± 1 kcal/mol